[3,3] sigmatropic shift: 12 computed examples (electronic energies, gas phase; closed-shell steps only)

barrier in kcal/mol
- FC1(N=S)ONC(=C=CBr)O1 → O=C1NOC(F)=NS/C1=C/Br: 8.2 ± 2.1
- C=COC(N)(Cl)N=S → N/C(Cl)=N/SCC=O: 8.9 ± 2.1
- C=C(N)SN(C)C#CO → CN=C=C(O)CC(N)=S: 13.6 ± 0.6
- NN/C(=C/O)CCC=S → C=CSC(O)C(=C)NN: 25.6 ± 0.6
- ClC[C@H]1N=C2C[C@H]1C=N2 → C=C1N2C=CC(CCl)N12: 31.0 ± 2.1
- C=CC(O)(F)C(=N)C=S → N=C=CSC/C=C(\O)F: 38.6 ± 0.6
- C=CC(Oc1ccccc1)S(C)=O → CS(=O)/C=C/CC1C=CC=CC1=O: 40.4 ± 0.9
- CN1CC(=S)NCC1=C=O → C=C1C(=O)SC(=N)CN1C: 44.5 ± 0.7
- C=CC(CC#N)S(C)=O → C=C=NC/C=C\S(C)=O: 53.3 ± 0.6
- CN1C=NC(C)(F)C(=C=S)C1 → C=C1C(=S)N(/C=N/C)C1(C)F: 59.2 ± 0.8
- C=C1CC(C)=C(C)CC1=C → C=C=C1CC(C)(C(=C)C)C1: 79.7 ± 2.0
- [SiH3]C/C=C/c1ccco1 → O=C[C@H]1C=C=C[C@H]1C[SiH3]: 96.0 ± 0.7